Calculated barriers (gas phase, no zero-point energy; closed-shell steps only; machine-learned potential)

Reactions of CCCNN(CO)CC(C)=O
→ C=O.CCCNNCC(C)=O: Ea = 42.1 ± 0.8 kcal/mol  (loss of formaldehyde)
→ CCCN1N(CO)CC1(C)O: Ea = 45.9 ± 0.8 kcal/mol
→ C=C(O)CN(CO)NCCC: Ea = 71.6 ± 0.8 kcal/mol  ([1,3] hydrogen shift)

Reactions of C/C=C(\S)C(C)CO
→ C/C=C(/S)CC.C=O: Ea = 43.4 ± 0.6 kcal/mol  (loss of formaldehyde)
→ CCC(=S)C(C)CO: Ea = 47.8 ± 0.6 kcal/mol
→ C=CC(=S)C(C)CO.[H][H]: Ea = 57.9 ± 0.6 kcal/mol  (loss of hydrogen)
→ C[C@H]1CO[C@@H](C)[C@@H]1S: Ea = 69.7 ± 0.6 kcal/mol
→ C=C(C)/C(S)=C/C.O: Ea = 72.6 ± 0.6 kcal/mol  (loss of water)
→ CC=C=S.CCCO: Ea = 75.0 ± 0.6 kcal/mol
→ C/C=C(\S)CC.C=O: Ea = 93.9 ± 0.6 kcal/mol  (loss of formaldehyde)

Reactions of CC(C)N1COCN1C
→ C=NCOCNC(C)C: Ea = 64.6 ± 2.1 kcal/mol
→ C=NN(C)COC(C)C: Ea = 91.8 ± 0.7 kcal/mol